Loss of nitrogen, calculated (gas phase, no zero-point energy; reactants and products apart; ±0.7 kcal/mol)

(barrier, reaction energy; kcal/mol)
C=C(C)CC(=O)N=[N+]=[N-].[CH2-][S+](C)C → C=NC(=O)CC(=C)C.CSC.N#N: 33.4, -91.4
C=C1[C@@H](C)[C@@H]1N=N → CC1=CC1C.N#N: 21.6, -40.5
CB(N=N)C(C)CO → CBC(C)CO.N#N: 22.9, -27.6
C=C(C#CN=C=C(C)N)N=N → C=C=C=CN=C=C(C)N.N#N: 16.0, -47.3